Lowest calculated barriers found (electronic energies, gas phase; products apart; closed-shell steps only; ±0.7 kcal/mol)

**CO[C@@H](C)[C@](C)(P)CN**
→ C=CC(C)(P)CN.CO: barrier 69 kcal/mol, ΔE = 18 kcal/mol  (loss of methanol)

**CCC(C)C#C/C(C)=C\N**
→ CCC(C)C=C=C(C)C=N: barrier 45 kcal/mol, ΔE = 2 kcal/mol  ([1,5] hydrogen shift)